Isomers, calculated energies in kcal/mol (gas phase, electronic energies; best shapes found; machine-learned potential, ±0.5 kcal/mol)

isomer,energy
NC1CCNCO1,0
CCNCOC=N,10
C=NCCC(N)O,14
N=CCCNCO,14
N/C=C/CNCO,17
NC1[CH-]C[NH2+]CO1,71

isomer,energy
CN[C@@H]1CC(=N)C[C@H]1C,0
C=C1C[C@@H](C)[C@H](NC)N1,4
CN/C=C(\C)CC(C)=N,12
C=C(N)C/C(C)=C/NC,14

isomer,energy
N/C=C1/C=NNC1,0
NCC1=CN=NC1,6
N=CC1=CNNC1,13
N/C=C1/[CH-][NH+]=NC1,21
N/C=C1/[C]NNC1,35

isomer,energy
CSC(CC=N)P(N)F,0
CSC1CCNNP1F,18
C=NNP(F)C(C)SC,27